[1,5] hydrogen shift, calculated (electronic energies, gas phase; machine-learned potential, ±3 kJ/mol)

(barrier, reaction energy; kJ/mol)
O/N=C1/OCC1=S | O=NC1=C(S)CO1 | 114 | 92
CC1=C(CC[SiH3])C=NC1 | Cc1c[nH]cc1CC[SiH3] | 151 | -49
C1=CC=CC(C2CCC2)C=C1 | C1=CCC=CC(C2CCC2)=C1 | 162 | -3
S=C(NCCl)Nc1cccs1 | [S-]C(=N\CCl)/[NH+]=C1\CC=CS1 | 181 | 136
C#C/C(=C\C(O)Cl)CC | C=C=C(/C=C(/O)Cl)CC | 220 | 5